Computed activation energies (electronic energies, gas phase; relative to separate molecules; closed-shell steps only)

NC1C(O)=CCC=C1O

| product | barrier (kJ/mol) | kind |
|---|---|---|
| NC1C(=O)CCC=C1O | 255 ± 3 | [1,3] hydrogen shift |
| OC1=CCC[C@]2(O)N[C@H]12 | 328 ± 3 |  |
| NC1=C(O)[C@H]2C[C@H]2[C@H]1O | 335 ± 3 |  |
| N[C@H]1C(=O)[C@H]2C[C@H]2[C@H]1O | 405 ± 3 |  |

C[C@H](COC#CO)S[C@@H](N)F

| product | barrier (kJ/mol) | kind |
|---|---|---|
| C=C(C)SC(N)F.O=C=CO | 160 ± 3 |  |
| CC(COC#CO)SC=N.F | 192 ± 3 | loss of hydrogen fluoride |
| CC(S)COC#CO.N=CF | 224 ± 3 |  |
| C=CCOC#CO.NC(F)S | 315 ± 3 |  |

CC(O)P1NN1C.C[SiH2]C(F)Cl

| product | barrier (kJ/mol) | kind |
|---|---|---|
| C[SiH2]OC(C)P1NN1C.FCCl | 172 ± 4 |  |
| C.C[C@H](O)P1N(C)N1[SiH2][C@H](F)Cl | 215 ± 4 |  |

C=C=C=C=NNC

| product | barrier (kJ/mol) | kind |
|---|---|---|
| C=C=C(C#N)NC | 124 ± 9 | [1,3] shift of a group |

CC/C(O)=C(/N)C(C)CC

| product | barrier (kJ/mol) | kind |
|---|---|---|
| CC[C@H](C)C(=N)[C@@H](O)CC | 252 ± 3 |  |

CO/C(N)=C\C(N)=S

| product | barrier (kJ/mol) | kind |
|---|---|---|
| CO/C(N)=C\C(=N)S | 162 ± 2 | [1,3] hydrogen shift |
| CS/C(N)=C\C(N)=O | 204 ± 2 | [1,5] shift of a group |
| CC(C(N)=O)C(N)=S | 209 ± 9 | [1,3] shift of a group |
| COC(=N)/C=C(\N)S | 225 ± 3 | [1,5] hydrogen shift |
| COC(=N)CC(N)=S | 234 ± 2 | [1,3] hydrogen shift |
| CO.N=C=CC(N)=S | 238 ± 2 | loss of methanol |
| C[NH2+]/C([S-])=C\C(N)=O | 244 ± 2 | [1,5] shift of a group |
| COC(N)=C=C(N)S | 254 ± 2 | [1,3] hydrogen shift |
| N/C(S)=C/C1(N)CO1 | 263 ± 2 |  |